Calculated reaction energies (electronic energies, gas phase; products apart; machine-learned potential, ±3 kJ/mol)

reactant: C=CCC1=CC1C(F)(F)F
product: FC(F)(F)/C=C1/C[C@@H]2C[C@H]12
reaction energy: -67 kJ/mol

reactant: C=CCC1=CC1C(F)(F)F
product: C[C@@H]1C[C@@]12C=C2C(F)(F)F
reaction energy: 90 kJ/mol

reactant: C=CCC1=CC1C(F)(F)F
product: C=C/C=C\C=C\C(F)(F)F
reaction energy: -140 kJ/mol

reactant: C=CCC1=CC1C(F)(F)F
product: C=CCC1=CC1=C(F)F.F
reaction energy: 175 kJ/mol

reactant: C=CCC1=CC1C(F)(F)F
product: C=CC=C1C=C1.FC(F)F
reaction energy: 129 kJ/mol

reactant: CCC(O)(S)C(C)(C)F
product: CCC(=S)C(C)(C)F.O
reaction energy: 42 kJ/mol

reactant: CCC(O)(S)C(C)(C)F
product: CCC(=O)C(C)(C)F.S
reaction energy: 26 kJ/mol

reactant: CCC(O)(S)C(C)(C)F
product: C/C=C(\O)C(C)(C)F.S
reaction energy: 73 kJ/mol

reactant: CCC(O)(S)C(C)(C)F
product: C=C(C)C(O)(S)CC.F
reaction energy: 75 kJ/mol

reactant: CCC(O)(S)C(C)(C)F
product: CC(C)F.CCC(O)=S
reaction energy: 31 kJ/mol

reactant: CCC(O)(S)C(C)(C)F
product: CC.CC(C)(F)C(O)=S
reaction energy: 37 kJ/mol

reactant: CCC(O)(S)C(C)(C)F
product: CC(C)(F)C(C)(O)CS
reaction energy: -7 kJ/mol

reactant: CCC(O)(S)C(C)(C)F
product: CC.CC(C)(F)C(=O)S
reaction energy: 18 kJ/mol